Calculated reactions, lowest barriers found (gas phase, no zero-point energy; from a machine-learned potential)

C[C@@H]1N[C@@H]1c1ccco1
* C[CH-]/[NH+]=C/c1ccco1, activation energy 211 ± 9 kJ/mol   reaction energy 54 ± 3 kJ/mol  (ring opening)
* C/C(N)=C\c1ccco1, activation energy 240 ± 9 kJ/mol   reaction energy -76 ± 3 kJ/mol
* C/C=N/Cc1ccco1, activation energy 295 ± 3 kJ/mol   reaction energy -41 ± 3 kJ/mol
* C=CC(N)c1ccco1, activation energy 298 ± 3 kJ/mol   reaction energy -28 ± 3 kJ/mol
* C1=C[C@]2(C[C@@H]3N[C@@H]32)OC1, activation energy 333 ± 3 kJ/mol   reaction energy 110 ± 3 kJ/mol

c1ccc(C[C@@H]2N[C@H]2c2cccs2)cc1
* C(=[NH+]/[CH-]Cc1ccccc1)/c1cccs1, activation energy 205 ± 4 kJ/mol   reaction energy 66 ± 4 kJ/mol  (ring opening)
* N=C(CCc1ccccc1)c1cccs1, activation energy 283 ± 9 kJ/mol   reaction energy -82 ± 4 kJ/mol